Computed reactant, transition state and product (gas phase, no zero-point energy; ±3 kJ/mol)

C=[O+]C.CC[Si](C)(C)Cl → C[O+](C)CC[Si](C)(C)Cl (addition)

25
reactant, positions in Å
C 0.38 -0.03 1.66
Si -1.14 0.49 0.74
C -1.72 2.20 1.13
C -2.47 -0.79 0.72
Cl -0.51 0.62 -1.33
C 1.51 1.01 1.70
H 0.06 -0.27 2.68
H 0.73 -0.98 1.25
H -2.09 2.24 2.15
H -0.92 2.93 1.02
H -2.54 2.49 0.47
H -2.89 -0.89 1.73
H -3.28 -0.52 0.05
H -2.08 -1.76 0.42
H 2.39 0.62 2.21
H 1.81 1.33 0.70
H 1.19 1.90 2.24
C 1.76 -0.09 -1.81
O 1.68 -0.67 -2.92
C 1.26 -2.06 -2.97
H 2.09 0.94 -1.83
H 1.75 -0.66 -0.88
H 0.20 -2.05 -3.18
H 1.48 -2.54 -2.01
H 1.82 -2.51 -3.78

25
transition state, 91 kJ/mol above the reactant
C -0.18 -0.18 0.55
Si -1.93 0.62 0.03
C -2.15 2.30 0.75
C -3.15 -0.65 0.56
Cl -1.76 0.74 -1.99
C 0.73 0.89 0.41
H -0.29 -0.59 1.55
H -0.13 -0.93 -0.24
H -2.11 2.27 1.84
H -1.40 3.00 0.38
H -3.13 2.68 0.47
H -3.20 -0.71 1.64
H -4.14 -0.38 0.18
H -2.90 -1.64 0.16
H 2.14 0.28 0.48
H 0.91 1.29 -0.58
H 0.91 1.56 1.25
C 2.99 -0.02 -0.28
O 2.45 -0.61 -1.38
C 2.44 -2.04 -1.35
H 3.46 0.93 -0.54
H 3.63 -0.66 0.33
H 1.82 -2.36 -2.19
H 2.01 -2.41 -0.41
H 3.45 -2.43 -1.47

25
product, -52 kJ/mol relative to the reactant
C -0.20 -0.27 0.16
Si -1.87 0.50 -0.35
C -1.93 2.28 0.11
C -3.23 -0.52 0.37
Cl -1.87 0.33 -2.40
C 0.94 0.43 -0.49
H -0.14 -0.24 1.25
H -0.26 -1.32 -0.16
H -1.84 2.41 1.19
H -1.15 2.86 -0.38
H -2.89 2.71 -0.19
H -3.22 -0.47 1.46
H -4.19 -0.14 0.02
H -3.15 -1.56 0.07
H 2.15 -0.88 1.71
H 0.87 0.45 -1.57
H 1.10 1.44 -0.11
C 2.75 -0.20 1.13
O 2.29 -0.22 -0.26
C 2.44 -1.53 -0.88
H 2.64 0.83 1.47
H 3.79 -0.49 1.11
H 2.09 -1.43 -1.91
H 1.85 -2.26 -0.33
H 3.50 -1.76 -0.86

Bond lengths, start to saddle to product (Å; atoms in order): C6–H15 1.09, 1.53, 2.84; C6–O19 4.92, 2.90, 1.52; H15–C18 4.12, 1.18, 1.09